Easiest reactions found, calculated (gas phase, electronic energies; products apart, ions in contact; ±0.8 kcal/mol)

[CH-]=C=CCSO

| product | barrier (kcal/mol) | reaction energy (kcal/mol) |
|---|---|---|
| C#CC=C.O[S-] | 5.7 | 0.1 |


COC(=O)CC(=S)CCO

| product | barrier (kcal/mol) | reaction energy (kcal/mol) |
|---|---|---|
| C=C(S)CC(=O)OC.C=O | 38.7 | 23.4 |
| COC(=O)/C=C(/S)CCO | 50.9 | -0.8 |
| C=CC(=S)CC(=O)OC.O | 58.8 | 11.1 |
| COC(=O)C/C(S)=C/CO | 59.2 | 4.5 |
| COC1(O)C=C(CCO)S1 | 63.2 | 29.0 |
| COC(=O)CC1CCOS1 | 77.4 | 3.4 |


CC(=O)NC(=S)CC(F)(F)F

| product | barrier (kcal/mol) | reaction energy (kcal/mol) |
|---|---|---|
| C/C(O)=[NH+]/C([S-])=C\C(F)(F)F | 36.2 | 34.0 |
| CC(=O)/N=C(/S)CC(F)(F)F | 38.2 | 11.1 |
| C/C(O)=N\C(=S)CC(F)(F)F | 41.7 | 10.8 |
| CC(=O)N/C(S)=C\C(F)(F)F | 55.6 | 12.0 |
| C=C=O.N=C(S)CC(F)(F)F | 61.6 | 42.9 |
| C=C(O)NC(=S)CC(F)(F)F | 73.8 | 16.9 |
| C.O=C=NC(=S)CC(F)(F)F | 87.0 | 19.6 |
| CC(=O)N=C=S.CC(F)(F)F | 90.7 | 12.7 |